[1,2] hydrogen shift, calculated reaction energy (gas phase, no zero-point energy; closed-shell steps only; from a machine-learned potential)

(reaction energy; kcal/mol)
CB1CNC1 → C[BH-]1C=[NH+]C1: 6.5 ± 0.3
C=CCB1SC(F)=CC1C → C=CC[BH-]1[S+]=C(F)C=C1C: 15.0 ± 0.7
O=C(Cl)CC1=CNN1 → O=C(Cl)CC1=[NH+][N-]C1: 17.7 ± 0.6
O=C(Cl)CC1=CNN1 → O=C(Cl)CC1C=[NH+][N-]1: 18.2 ± 0.6
CN1CC2=C1B(O)CC2 → C[N+]1=CC2CC[B-](O)=C21: 22.2 ± 0.6
C=C1C=C(C)NS1 → C=C1C=C(C)[N-][SH+]1: 33.8 ± 0.5
CN1N[SiH2]CC1(C)C(=O)CN → CN1[NH2+][SiH-]CC1(C)C(=O)CN: 30.8 ± 0.8
C=CCN=C=C(C)C → C=C/C=[NH+]\[C-]=C(C)C: 29.6 ± 0.6
C=N/C(=N\C)C(C)CC → C=N[C-]([NH+]=C)C(C)CC: 27.7 ± 0.6
CC1(C)CN=C1S → CC1(C)[CH-][NH+]=C1S: 41.3 ± 0.5